Isomers by computed energy, kcal/mol (gas phase, electronic energies; best shapes found; machine-learned potential)

S=C/N=C/Br < BrC1N=CS1 < S/C=N\[C]Br
0.0, 3.0 ± 0.4, 30.7 ± 0.3

---

CS[C@@]1(C)SSC[C@H]1C < CCCSSC(=S)CC < C=C(SC)SSCCC
0.0, 5.2 ± 0.6, 14.8 ± 0.6

---

C#C/N=C(/C)C(=O)O < CC1=C([O-])OC=C=[NH+]1 < CC(=C=O)N=C=CO < C/C(C=O)=N/C#CO
0.0, 16.6 ± 0.6, 21.2 ± 0.6, 27.2 ± 0.6

---

CB(C)[C@@H]1C(N)=CC[C@]1(C)O < CB(C)OC(C)(C)CC#CN < CB(C)CC1(C)C/C(=C\N)O1 < CB(C)CC(C)(O)CC#CN
0.0, 4.1 ± 0.8, 28.0 ± 0.8, 35.2 ± 0.8